Loss of carbon dioxide, calculated reaction energy (gas phase, no zero-point energy; products apart; closed-shell steps only; from a machine-learned potential, ±0.7 kcal/mol)

reaction energy in kcal/mol
- C=C/C=C(/C=O)CC(=O)O → C=CCC(=C)C=O.O=C=O: -0.5
- N=CC(F)(/C=N/O)C(=O)O → N=C/C(F)=C/NO.O=C=O: -3.6
- N=CC(F)(/C=N/O)C(=O)O → N/C=C(F)\C=N\O.O=C=O: -14.8
- C=C(PC(=O)O)C(C)(C)NC → C=C([PH-])C(C)(C)[NH2+]C.O=C=O: 35.5
- C=C/C=C(/C=O)CC(=O)O → C=C/C=C(\C)C=O.O=C=O: -4.4
- O=C1OC[SiH2]C(Cl)CO1 → ClC1COC[SiH2]1.O=C=O: -10.0
- O=C(F)OC1(F)C=C1 → FC1=CC1F.O=C=O: -0.3
- C=C(PC(=O)O)C(C)(C)NC → CNC(C)(C)C(C)=P.O=C=O: -5.4